Lowest calculated barriers found (electronic energies, gas phase; reactants and products apart; closed-shell steps only)

CC=C=CC1(C)C(C)=C1[SiH3]
1. C/C=C\C=C(\C)C(C)=C=[SiH2]; barrier 35.9 ± 0.7 kcal/mol, energy change -9.9 ± 0.7 kcal/mol
2. C=C=C([SiH3])/C(C)=C\C=C/C; barrier 39.2 ± 0.7 kcal/mol, energy change -25.2 ± 0.7 kcal/mol
3. C=C1[C@@]2(C)[C@H](/C=C/C)[C@@]12[SiH3]; barrier 48.7 ± 0.7 kcal/mol, energy change -8.3 ± 0.7 kcal/mol
4. C=CC1=C[C@@]2(C)[C@H]([SiH3])[C@@]12C; barrier 57.5 ± 0.7 kcal/mol, energy change -11.9 ± 0.7 kcal/mol

CC1=CC(Cl)(OP)O1
1. CC(=O)/C=C(\Cl)OP; barrier 20.0 ± 0.6 kcal/mol, energy change -19.8 ± 0.6 kcal/mol  (ring opening)
2. CC(=O)/C=C(/Cl)OP; barrier 22.9 ± 0.6 kcal/mol, energy change -21.9 ± 0.6 kcal/mol  (ring opening)
3. C=C1C=C(OP)O1.Cl; barrier 41.2 ± 0.6 kcal/mol, energy change +21.3 ± 0.6 kcal/mol  (loss of hydrogen chloride)
4. CC1C=C(Cl)O1.O=P; barrier 44.0 ± 0.6 kcal/mol, energy change +18.3 ± 0.6 kcal/mol

C=C(O)CCP.S[C@@H]1O[C@@H]2CN12
1. C[C@@](O)(CCP)S[C@@H]1O[C@@H]2CN21; barrier 33.6 ± 0.9 kcal/mol, energy change -21.7 ± 0.8 kcal/mol  (addition)
2. O/C(=C/[C@@H]1CN1[C@@H](O)S)CCP; barrier 64.6 ± 0.8 kcal/mol, energy change -37.3 ± 0.8 kcal/mol

CN(CF)CC(=O)C=C=O
1. O=C/C=C1/CN(CF)CO1; barrier 63.9 ± 0.7 kcal/mol, energy change +5.1 ± 0.7 kcal/mol
2. CN(/C=C(/O)C=C=O)CF; barrier 65.3 ± 0.7 kcal/mol, energy change +13.0 ± 0.7 kcal/mol  ([1,3] hydrogen shift)
3. C=C(O)C=C=O.C=NCF; barrier 74.2 ± 0.7 kcal/mol, energy change +31.1 ± 0.7 kcal/mol

CC/C=C(/B(C)C)C(=O)F
1. CCC=C=C(F)OB(C)C; barrier 31.6 ± 0.7 kcal/mol, energy change +14.7 ± 0.7 kcal/mol  ([1,3] shift of a group)
2. C/C=C\C(B(C)C)=C(/O)F; barrier 39.5 ± 0.7 kcal/mol, energy change +16.2 ± 0.7 kcal/mol  ([1,5] hydrogen shift)
3. C/C=C\C(=C=O)B(C)C.F; barrier 50.1 ± 0.7 kcal/mol, energy change +18.2 ± 0.7 kcal/mol  (loss of hydrogen fluoride)
4. CB(C)C1=CCCC1=O.F; barrier 63.8 ± 0.7 kcal/mol, energy change +5.3 ± 0.7 kcal/mol  (loss of hydrogen fluoride)
5. CB(C)C1=CCCC1(O)F; barrier 81.1 ± 0.7 kcal/mol, energy change +0.1 ± 0.7 kcal/mol
6. C=C/C(B(C)C)=C(/F)OC; barrier 81.4 ± 2.1 kcal/mol, energy change +33.0 ± 0.7 kcal/mol  ([1,5] shift of a group)

CC(C)=C(CO)CCNP
1. C=C(CO)C(C)C.C=NP; barrier 52.8 ± 0.7 kcal/mol, energy change +26.6 ± 0.7 kcal/mol
2. C=C(CCNP)C(C)(C)O; barrier 72.5 ± 0.7 kcal/mol, energy change -3.7 ± 0.7 kcal/mol  ([1,3] shift of a group)
3. CC(C)C1(CCNP)CO1; barrier 74.4 ± 0.7 kcal/mol, energy change +8.9 ± 0.7 kcal/mol
4. C=O.CC(C)=CCCNP; barrier 83.7 ± 0.7 kcal/mol, energy change +18.1 ± 0.7 kcal/mol  (loss of formaldehyde)